Easiest reactions found, calculated (gas phase, electronic energies; products apart, ions in contact)

reaction, barrier, reaction energy (kcal/mol)
O=C1C=CC([O-])(O)C(c2ccccc2)=C1>>O=C1C=CC([O-])=CC1(O)c1ccccc1,18.9 ± 0.6,+3.6 ± 0.6
O=C1C=CC([O-])(O)C(c2ccccc2)=C1>>O=C1C=CC([O-])(O)C=C1c1ccccc1,25.7 ± 0.6,+2.5 ± 0.6
O=C1C=CC([O-])(O)C(c2ccccc2)=C1>>O.O=C1C=CC(=O)C(c2[c-]cccc2)=C1,33.0 ± 0.6,+32.2 ± 0.6
CC(C)(S)C(N)O>>CC1(C)SC1N.O,37.4 ± 0.5,+12.5 ± 0.5
CC(C)(S)C(N)O>>CC(C)(S)C=O.N,41.8 ± 0.5,+11.1 ± 0.5
CC(C)(S)C(N)O>>CC(C)(S)C=N.O,56.6 ± 0.5,+13.9 ± 0.5
CC(C)(S)C(N)O>>C=C(C)C(N)O.S,62.5 ± 0.5,+23.6 ± 0.5
CC(C)(S)C(N)O>>CC(C)=C(N)O.S,69.6 ± 0.5,+19.3 ± 0.5
CC(C)(S)C(N)O>>CC(C)=S.NCO,77.0 ± 0.5,+24.0 ± 0.5
CC(C)(S)C(N)O>>CC(C)S.NC=O,79.8 ± 0.5,+3.0 ± 0.5
C/N=C/O>>CNC=O,35.4 ± 0.3,-11.5 ± 0.3
C/N=C/O>>O.[C-]#[N+]C,77.3 ± 0.3,+21.2 ± 0.3
C=C(C=O)C(S)CF>>C=C1[C@H](O)S[C@H]1CF,42.9 ± 0.6,+6.7 ± 0.6
C=C(C=O)C(S)CF>>O/C=C1/CSC1CF,53.7 ± 2.1,+5.7 ± 0.6
C=C(C=O)C(S)CF>>FCC(S)C1=COC1,55.7 ± 0.6,+27.0 ± 0.6
C=C(C=O)C(S)CF>>C=C=CO.FCC=S,57.5 ± 0.6,+52.0 ± 0.6
C=C(C=O)C(S)CF>>C[C@]1(C=O)S[C@H]1CF,59.1 ± 0.6,-4.1 ± 0.6
C=C(C=O)C(S)CF>>C=CC=O.FCC=S,60.0 ± 2.1,+27.2 ± 0.6
C=C(C=O)C(S)CF>>C=C(S)C(=C)C=O.F,66.5 ± 0.6,+10.4 ± 0.6